Computed reactions, easiest found (gas phase, no zero-point energy; relative to separate molecules)

# C/C=C/[C@]1(C)COC[C@@H]1C

| product | barrier (kJ/mol) | reaction energy (kJ/mol) |
|---|---|---|
| C=CCOC/C(C)=C\CC | 229 ± 2 | +87 ± 2 |
| C=CCOC/C(C)=C/CC | 242 ± 2 | +84 ± 2 |
| CC[C@H]1[C@@H]2OC[C@H](C)[C@]12C | 321 ± 9 | +27 ± 2 |
| C=C(C)C(C)(/C=C/C)CO | 355 ± 2 | +35 ± 2 |
| C/C=C/C(C)(C=O)C(C)C | 382 ± 9 | -11 ± 2 |


# C=C(C)C=[N+]=[N-].C=[N+]=[N-]

| product | barrier (kJ/mol) | reaction energy (kJ/mol) |
|---|---|---|
| CC1(C=[N+]=[N-])CCN=N1 | 71 ± 3 | -136 ± 3 |
| CC1(C=[N+]=[N-])CN=NC1 | 89 ± 3 | -119 ± 3 |
| C=NN1CC1(C)C=[N+]=[N-] | 104 ± 3 | -2 ± 3 |